Calculated reaction path (electronic energies, gas phase; from a machine-learned potential, ±0.7 kcal/mol)

CN[C@@H](B(C)S)[C@H](NO)OC → CNCB(C)S.CO/C=N/O

26
reactant, positions in Å
C 0.22 -1.91 1.85
N 1.02 -1.61 0.66
C 0.47 -0.58 -0.22
B -0.73 -1.10 -1.14
C -1.73 -0.15 -1.90
S -0.87 -2.85 -1.44
C 0.26 0.79 0.47
N -1.02 0.87 1.10
O -1.14 2.13 1.76
O 0.38 1.87 -0.46
C 1.71 2.30 -0.64
H 0.08 -1.07 2.52
H 0.71 -2.73 2.39
H -0.76 -2.26 1.53
H 1.95 -1.34 0.95
H 1.24 -0.39 -0.98
H -2.00 -0.54 -2.88
H -2.67 -0.10 -1.33
H -1.36 0.86 -2.01
H 0.15 -3.18 -0.62
H 1.02 0.92 1.25
H -1.74 0.85 0.39
H -0.88 2.77 1.09
H 2.34 1.51 -1.07
H 1.69 3.14 -1.34
H 2.15 2.62 0.30

26
transition state, 102.2 kcal/mol above the reactant
C -0.30 -2.09 1.83
N 0.73 -1.65 0.87
C 0.30 -0.62 -0.04
B -0.67 -1.08 -1.26
C -1.50 -0.06 -2.09
S -0.69 -2.82 -1.65
C 0.41 1.12 0.72
N -0.72 1.01 1.49
O -0.80 2.25 2.25
O 0.39 1.98 -0.36
C 1.67 2.29 -0.90
H -0.67 -1.27 2.44
H 0.14 -2.86 2.46
H -1.13 -2.53 1.28
H 1.54 -1.34 1.38
H 1.12 -0.28 -0.67
H -1.97 -0.50 -2.96
H -2.28 0.37 -1.45
H -0.89 0.79 -2.39
H 0.18 -3.17 -0.68
H 1.42 1.14 1.18
H -0.67 0.07 0.32
H -1.13 2.90 1.62
H 2.11 1.42 -1.40
H 1.51 3.07 -1.64
H 2.35 2.64 -0.13

26
product, +8.2 kcal/mol relative to the reactant
C -0.42 -2.47 1.92
N 0.67 -2.29 0.98
C 0.37 -1.22 0.02
B -0.55 -1.63 -1.19
C -1.25 -0.53 -2.07
S -0.74 -3.36 -1.60
C 0.28 2.72 0.56
N -0.58 2.19 1.32
O -0.57 2.85 2.56
O 0.42 2.25 -0.69
C 1.50 2.82 -1.41
H -0.68 -1.55 2.46
H -0.16 -3.24 2.65
H -1.31 -2.80 1.39
H 1.51 -2.06 1.49
H 1.31 -0.89 -0.44
H -1.68 -0.90 -3.00
H -2.06 -0.09 -1.48
H -0.57 0.29 -2.29
H 0.02 -3.78 -0.58
H 0.91 3.55 0.87
H -0.04 -0.32 0.51
H -1.25 2.38 3.05
H 1.48 2.38 -2.40
H 1.38 3.90 -1.50
H 2.45 2.60 -0.93

Changing bonds at start, saddle and product (Å; atoms numbered as listed): C3–C7 1.54, 1.90, 3.97; N8–H22 1.01, 1.50, 2.69; C3–H22 2.70, 1.24, 1.10


CCCC(C)(C)OCCl → C=C(C)CCC.C=O.Cl

24
reactant, positions in Å
C -0.30 0.78 -2.99
C -0.80 0.55 -1.57
C 0.35 0.31 -0.61
C -0.04 0.06 0.85
C -0.73 1.26 1.46
C -0.89 -1.19 1.02
O 1.19 -0.03 1.63
C 1.97 -1.14 1.48
Cl 1.62 -2.44 2.71
H 0.26 -0.09 -3.35
H -1.13 0.95 -3.68
H 0.36 1.64 -3.04
H -1.38 1.41 -1.25
H -1.48 -0.31 -1.56
H 1.02 1.17 -0.63
H 0.93 -0.55 -0.98
H -0.09 2.14 1.37
H -0.93 1.08 2.51
H -1.67 1.46 0.95
H -1.85 -1.04 0.52
H -0.42 -2.07 0.58
H -1.07 -1.39 2.07
H 3.00 -0.87 1.68
H 1.87 -1.63 0.52

24
transition state, 50.3 kcal/mol above the reactant
C -0.18 0.62 -3.17
C -0.82 0.47 -1.79
C 0.24 0.28 -0.70
C -0.41 0.11 0.62
C -0.87 1.32 1.35
C -0.91 -1.16 1.00
O 1.52 0.30 1.69
C 2.22 -0.70 1.72
Cl 0.91 -2.58 2.93
H 0.39 -0.28 -3.42
H -0.93 0.76 -3.94
H 0.50 1.47 -3.19
H -1.41 1.36 -1.57
H -1.51 -0.37 -1.79
H 0.91 1.14 -0.69
H 0.83 -0.61 -0.94
H -0.19 2.15 1.22
H -1.00 1.11 2.40
H -1.85 1.59 0.94
H -1.80 -1.13 1.63
H -0.94 -1.90 0.21
H -0.12 -1.64 1.77
H 2.98 -0.83 2.49
H 2.21 -1.43 0.90

24
product, +23.4 kcal/mol relative to the reactant
C -0.18 0.53 -3.03
C -1.01 0.35 -1.76
C -0.19 -0.26 -0.63
C -0.97 -0.42 0.64
C -1.23 0.83 1.43
C -1.42 -1.61 1.05
O 2.25 1.64 1.09
C 3.02 0.71 1.18
Cl 1.63 -1.82 2.76
H 0.23 -0.42 -3.36
H -0.78 0.94 -3.84
H 0.65 1.22 -2.85
H -1.40 1.32 -1.44
H -1.87 -0.29 -1.96
H 0.68 0.38 -0.44
H 0.18 -1.24 -0.95
H -0.29 1.29 1.72
H -1.83 0.63 2.32
H -1.76 1.57 0.82
H -2.02 -1.72 1.94
H -1.22 -2.51 0.47
H 0.55 -1.60 2.08
H 3.78 0.66 1.97
H 2.99 -0.12 0.46

Bond lengths, start to saddle to product (Å; atoms in order): C4–O7 1.45, 2.22, 3.85; C6–H22 1.09, 1.21, 2.22; C8–Cl9 1.82, 2.59, 3.30; Cl9–H22 2.95, 1.81, 1.29